Lowest calculated barriers found (electronic energies, gas phase; relative to the pair in contact; products in contact; from a machine-learned potential, ±0.7 kcal/mol)

{
 "reactant": "C=C[O-].FC(F)CCBr",
 "reactions_kcal_mol": [
  {
   "product": "C=COCCC(F)F.[Br-]",
   "barrier": 8,
   "reaction_energy": -25,
   "type": "substitution at carbon"
  },
  {
   "product": "C=CC(F)F.C=CO.[Br-]",
   "barrier": 19,
   "reaction_energy": -26,
   "type": "loss of bromide"
  }
 ]
}


{
 "reactant": "CC(=O)[O-].CCBr",
 "reactions_kcal_mol": [
  {
   "product": "CCOC(C)=O.[Br-]",
   "barrier": 12,
   "reaction_energy": -17,
   "type": "substitution at carbon"
  },
  {
   "product": "C=C.CC(=O)O.[Br-]",
   "barrier": 21,
   "reaction_energy": -3,
   "type": "loss of bromide"
  }
 ]
}


{
 "reactant": "CC(=O)[O-].COC(=O)C(C)Br",
 "reactions_kcal_mol": [
  {
   "product": "COC(=O)C(C)OC(C)=O.[Br-]",
   "barrier": 12,
   "reaction_energy": -15,
   "type": "substitution at carbon"
  },
  {
   "product": "CC(Br)C(=O)[O-].COC(C)=O",
   "barrier": 64,
   "reaction_energy": -2,
   "type": "substitution at carbon"
  },
  {
   "product": "CO/C([O-])=C/Br.COC(C)=O",
   "barrier": 90,
   "reaction_energy": 38,
   "type": "substitution at carbon"
  }
 ]
}